Lowest calculated barriers found (gas phase, electronic energies; products apart)

C[C@H]1C[C@@H](S)[C@H](F)O1
  CC1CC(S)=CO1.F   barrier 220 ± 2 kJ/mol   ΔE = 84 ± 2 kJ/mol  (loss of hydrogen fluoride)
  C=CC[C@@H](S)[C@@H](O)F   barrier 290 ± 2 kJ/mol   ΔE = 61 ± 2 kJ/mol
  C[C@H]1C=C[C@H](F)O1.S   barrier 294 ± 2 kJ/mol   ΔE = 88 ± 2 kJ/mol  (loss of hydrogen sulfide)
  C[C@H](F)C[C@@H](S)C=O   barrier 314 ± 2 kJ/mol   ΔE = 25 ± 2 kJ/mol
  C/C=C/[C@@H](S)[C@@H](O)F   barrier 336 ± 2 kJ/mol   ΔE = 36 ± 2 kJ/mol
  CC(C)OC(F)C=S   barrier 341 ± 2 kJ/mol   ΔE = 87 ± 2 kJ/mol
  CCCC(S)C(=O)F   barrier 368 ± 9 kJ/mol   ΔE = -31 ± 2 kJ/mol
  C[C@@H]1O[C@@H](F)C[C@@H]1S   barrier 393 ± 2 kJ/mol   ΔE = 3 ± 2 kJ/mol